Loss of ammonia: 6 computed examples (electronic energies, gas phase; products apart; closed-shell steps only; ±0.6 kcal/mol)

(barrier, reaction energy; kcal/mol)
C=NC[C@]1(C)NC[C@]1(N)O>>C=NCC1(C)NCC1=O.N  44.8  +11.3
CC(O)(CN)CCN>>C=CC(C)(O)CN.N  67.4  +14.5
C[Si@](S)(Cl)[C@@]1(S)C[C@H](N)C1>>C[Si@](S)(Cl)[C@]1(S)C=CC1.N  67.6  +20.0
C[C@H](O)[C@H]1CCO[C@@H]1N>>CC(O)C1=COCC1.N  69.6  +19.2
C[C@]12C[C@H]1CC[C@H]2N>>C[C@@]12C=CC[C@@H]1C2.N  72.5  +15.8
CC[C@H](N)[C@@](N)(O)C[SiH3]>>C/C=C/C(N)(O)C[SiH3].N  80.8  +15.4